[1,3] hydrogen shift, calculated barrier and reaction energy (electronic energies, gas phase; closed-shell steps only)

barrier, reaction energy in kcal/mol
C=C1CCO/C(=C\SC)N1 | CS/C=C1/N=C(C)CCO1 | 61.5 ± 0.7 | -7.9 ± 0.7
COC1(O)C=C(F)BN=C1N | COC1(O)C=C(F)BNC1=N | 38.5 ± 0.8 | -11.1 ± 0.8
C/C(=C\F)NC(C)(C)C | C=C([CH-]F)[NH2+]C(C)(C)C | 73.2 ± 0.6 | 55.4 ± 0.6
[BH3-]C(C#[O+])C(C)C | BC(C=O)C(C)C | 8.4 ± 0.5 | -15.5 ± 0.5
CC(=O)OCCCCO | C=C(O)OCCCCO | 74.6 ± 0.4 | 29.4 ± 0.4
N/C=C/CC1C=CC1 | N=CCCC1C=CC1 | 67.7 ± 0.6 | -1.1 ± 0.6